Loss of ethane, calculated (gas phase, electronic energies; products apart; closed-shell steps only; machine-learned potential, ±3 kJ/mol)

barrier, reaction energy in kJ/mol
CCCC1=C(O)C(C)NC=C1 → C=C1C=CNC(C)C1=O.CC: 282, 44
CC/N=C(\CC)NC(C)C → CC.CCN=C=NC(C)C: 396, 90
CCC1=CNC1(CC)CN → CC.CCC1=CN=C1CN: 395, 197
C/C=C/OC(O)(CC)NC → C/C=C/OC(=O)NC.CC: 324, -44
CC[C@@]1(S)CCC[C@H]1C → CC.CC1CCCC1=S: 322, 66
C=C(F)CC(C)(C)CC → C=C(F)C=C(C)C.CC: 451, 82